Calculated reactions and barriers (gas phase, no zero-point energy; reactants and products apart)

CC1C(=O)C1=[CH2:2].SC1(C=[NH:1])NO1>>C[C@@H]1C([O-])=C1[CH2:2]/[NH+:1]=C/[C@@]1(S)NO1
formed N1-C2
barrier 24.1 ± 0.9 kcal/mol   reaction energy 20.4 ± 0.8 kcal/mol

C[CH:4]1C(=O)C1=[CH2:3].SC1([CH:2]=[NH:1])NO1>>C[C:4]1=C([CH2:3][C@H:2]([C@@]2(S)NO2)[NH2:1])C1=O
broken C4-H5; formed N1-H5, C2-C3
barrier 25.6 ± 0.9 kcal/mol   reaction energy -36.9 ± 0.8 kcal/mol

C[CH:1]1C=C[C][N:2]1C#N>>C/[CH:1]=C\C=C=[N:2]C#N
broken C1-N2
barrier 30.2 ± 0.6 kcal/mol   reaction energy -11.1 ± 0.6 kcal/mol

CC1C=[CH:1][C:2]N1C#N>>CC1C=[C:1]=[CH:2]N1C#N
broken C1-H3; formed C2-H3
barrier 85.5 ± 0.6 kcal/mol   reaction energy 23.0 ± 0.6 kcal/mol

N#CN1[C][CH:3]=[CH:2]C1[CH3:1]>>N#CN1[C][CH2:3][C@H:2]2[C@@H]1[CH2:1]2
broken C1-H4; formed C1-C2, C3-H4
barrier 86.8 ± 0.6 kcal/mol   reaction energy 14.6 ± 0.6 kcal/mol

CC[C:1](=C=[N:2][CH2:3][OH:4])C#N>>CC[CH:1](C#N)C#[N:2].[CH2:3]=[O:4]
broken N2-C3, O4-H5; formed C1-H5
barrier 29.8 ± 0.6 kcal/mol   reaction energy -0.9 ± 0.6 kcal/mol

CC[C:1](=C=[N:2][CH2:3]O)C#N>>CC[C:1](C#N)(C#[N:2])[CH2:3]O
broken N2-C3; formed C1-C3
barrier 48.4 ± 0.6 kcal/mol   reaction energy -21.2 ± 0.6 kcal/mol

CCC(=C=[N:1][CH2:2][OH:3])C#N>>CCC(=C=[NH:1])C#N.[CH2:2]=[O:3]
broken N1-C2, O3-H4; formed N1-H4
barrier 53.0 ± 2.1 kcal/mol   reaction energy 18.3 ± 0.6 kcal/mol

OCN=C=[C:3](C#[N:4])[CH2:2][CH3:1]>>OCN=C=[C:3]=C=[NH:4].[CH2:1]=[CH2:2]
broken C1-H5, C2-C3; formed N4-H5
barrier 75.4 ± 0.6 kcal/mol   reaction energy 54.4 ± 0.6 kcal/mol

CCC(C#[N:3])=[C:1]=N[CH2:2]O>>CCC(=C=[NH:3])[C:1]1=N[CH:2]1O
broken C2-H4; formed C1-C2, N3-H4
barrier 86.2 ± 0.6 kcal/mol   reaction energy 28.1 ± 0.6 kcal/mol

CC1=C[NH:1]C[C:2](C)=C1C>>CC1=C(C)[CH:2](C)C[N:1]=C1
broken N1-H3; formed C2-H3
barrier 46.3 ± 0.6 kcal/mol   reaction energy -2.6 ± 0.6 kcal/mol

CC1=C[NH:1][CH2:2]C(C)=C1C>>CC(/C(C)=C(/C)C=[NH:1])=[CH2:2]
broken N1-C2
barrier 51.7 ± 0.7 kcal/mol   reaction energy 12.8 ± 0.6 kcal/mol

CC1=[CH:1][NH:2]C[C:3](C)=C1C>>CC1=C(C)[C:3]2(C)C[N:2]2[CH2:1]1
broken N2-H4; formed C1-H4, N2-C3
barrier 66.3 ± 0.6 kcal/mol   reaction energy 14.0 ± 0.6 kcal/mol